[1,3] shift of a group, calculated (electronic energies, gas phase; closed-shell steps only; from a machine-learned potential)

reaction energy, barrier in kcal/mol
CC(=S)C(S)Cl>>C/C(=C\Cl)SS  -4.5 ± 0.4  57.3 ± 2.0
B/C=C(\CC)OC>>BC(C)C(=O)CC  -9.7 ± 0.5  69.5 ± 0.5
O=C=NC1C=C1Br>>O=C1N=CC=C1Br  -31.5 ± 0.5  36.5 ± 0.5
C=C(N)/C=C(\C)N1CC1=O>>C=C(N)C1CC(=O)N=C1C  -48.6 ± 0.7  24.2 ± 0.7
C/C=C1\NC1(C)F>>C[C@@H]1C(=N)[C@@]1(C)F  +1.6 ± 0.5  38.0 ± 2.1
CC(=S)C(C)(O)Cl>>C/C(Cl)=C(\C)SO  +17.5 ± 0.5  77.4 ± 0.5